Isomers by computed energy, kcal/mol (electronic energies, gas phase; best shapes found; machine-learned potential, ±0.6 kcal/mol)

isomer,energy
C#CCCCl,0
C=C=CCCl,0
C#CC(C)Cl,1
ClC=C1CC1,5
C=C1CC1Cl,8

isomer,energy
NCC1CC(=O)C1=O,0
NCC(C=O)C=C=O,1
NCC1C=C(O)C1=O,6
O=C1[C@H](O)[C@H]2NC[C@@H]12,23
NC[C@H]1[C@@H]2C(=O)[C@]12O,29
NCC1=CC(O)=C1O,57

isomer,energy
C=CC#CCOc1ccccc1,0
CC=C=C=COc1ccccc1,6
C=C=C(C=C)C1C=CC=CC1=O,7

isomer,energy
CC=C=O,0
CC#CO,29
C=C[C]O,49

isomer,energy
CC1(O)C=C(C#CCl)CC1,0
CC/C(C#CCl)=C\C(C)=O,4
O[C@]12CCC(=C=CCl)[C@H]1C2,5
C[C@]12CC[C@H](C#CCl)[C@H]1O2,12
C[C@]1(O)[C@H]2C(=C=CCl)C[C@H]21,28

isomer,energy
C=C1C[C@]2(N)CO[C@@]1(O)C2=O,0
C=C(C)C1(O)OCC(=N)C1=O,2
C=C(C)C(=O)C(=O)C(=N)CO,4
C=C(C)C(O)(OC)C(=O)C#N,9
C=C(C)C(O)([C]O)OCC#N,58